Substituent effects on [R]C=C with water (addition), computed (electronic energies, gas phase; relative to separate molecules; closed-shell steps only; lowest routes found; from a machine-learned potential, ±1.5 kJ/mol)

R = benzyl: C=CCc1ccccc1.O → OCCCc1ccccc1

| R | barrier relative to R = H (kJ/mol) | reaction energy (kJ/mol) |
|---|---|---|
| methylsulfonyl | -56 | -69 |
| chloromethyl | -1 | -57 |
| H | 0 | -59 |
| phenyl | 6 | -46 |
| 4-methylphenyl | 8 | -45 |
| benzyl | 14 | -50 |
| cyclopropyl | 15 | -46 |
(R = H: 238 kJ/mol)